Calculated reaction path (electronic energies, gas phase; from a machine-learned potential, ±0.8 kcal/mol)

COC(=O)CCC(Cl)P(C)C → COC(=O)CCC(C)P(C)Cl

25
reactant, positions in Å
C -0.921 0.069 1.590
C -0.470 0.474 0.185
C 1.034 0.407 -0.029
Cl 1.546 -1.305 -0.267
C -0.689 -1.380 1.931
O -0.007 -1.778 2.839
O -1.370 -2.187 1.101
C -1.133 -3.582 1.312
P 1.756 1.361 -1.455
C 1.242 3.062 -0.984
C 0.510 1.004 -2.754
H -0.406 0.662 2.342
H -1.992 0.258 1.679
H -0.972 -0.141 -0.562
H -0.790 1.506 0.027
H 1.561 0.736 0.868
H -1.761 -4.097 0.595
H -0.084 -3.808 1.139
H -1.397 -3.863 2.328
H 1.533 3.733 -1.793
H 1.779 3.376 -0.089
H 0.169 3.172 -0.817
H 0.820 1.502 -3.673
H 0.492 -0.069 -2.946
H -0.493 1.341 -2.492

25
transition state, 57 kcal/mol above the reactant
C -1.090 0.151 1.691
C -0.700 0.676 0.306
C 0.758 0.911 0.146
Cl 1.506 -1.552 -0.694
C -0.679 -1.287 1.901
O 0.113 -1.660 2.726
O -1.336 -2.087 1.057
C -0.915 -3.459 1.084
P 1.732 0.893 -1.275
C 1.341 2.864 -0.892
C 0.535 0.749 -2.657
H -0.632 0.747 2.478
H -2.173 0.212 1.792
H -1.060 0.011 -0.475
H -1.181 1.651 0.167
H 1.307 1.180 1.046
H -1.525 -3.961 0.342
H 0.137 -3.517 0.819
H -1.079 -3.880 2.071
H 1.598 3.224 -1.889
H 2.045 3.256 -0.164
H 0.322 3.174 -0.665
H 0.917 1.340 -3.489
H 0.475 -0.294 -2.954
H -0.458 1.114 -2.396

25
product, -18 kcal/mol relative to the reactant
C -1.309 0.534 1.107
C -0.650 0.583 -0.278
C 0.862 0.799 -0.201
Cl 1.278 -1.844 -1.540
C -0.842 -0.691 1.844
O 0.003 -0.710 2.705
O -1.442 -1.795 1.372
C -0.939 -3.023 1.908
P 1.843 0.151 -1.627
C 1.215 2.277 -0.018
C 0.810 0.667 -3.048
H -1.047 1.404 1.703
H -2.392 0.490 0.994
H -0.882 -0.350 -0.792
H -1.100 1.394 -0.854
H 1.264 0.243 0.652
H -1.522 -3.805 1.436
H 0.115 -3.130 1.662
H -1.062 -3.047 2.987
H 0.910 2.863 -0.886
H 2.284 2.419 0.135
H 0.699 2.684 0.852
H 0.889 1.750 -3.153
H 1.212 0.209 -3.950
H -0.233 0.382 -2.935

Changing bonds at start, saddle and product (Å; atoms numbered as listed): C3–Cl4 1.80, 2.71, 2.99; P9–C10 1.84, 2.05, 2.74; C3–C10 2.83, 2.29, 1.53; Cl4–P9 2.93, 2.52, 2.07